[3,3] sigmatropic shift: 11 computed examples (gas phase, no zero-point energy)

(reaction energy, barrier; kJ/mol)
C=CC(N/C=C/CO)OC(C)=O>>CC(=O)O/C=C/CC(C=N)CO  -13 ± 4  169 ± 4
C=CC(N/C=C/CC(C)=O)OC(F)(F)F>>CC(=O)CC(C=N)C/C=C\OC(F)(F)F  -27 ± 4  226 ± 5
C=CNC(N)C=C>>N=CCC/C=C\N  -38 ± 2  168 ± 2
C=C[C@@H](N/C=C/Br)[C@@H]1CO1>>N=C[C@H](Br)C/C=C/[C@@H]1CO1  -53 ± 3  174 ± 3
C=CC([SiH3])N/C=C/C(F)(F)F>>N=CC(C/C=C/[SiH3])C(F)(F)F  -36 ± 3  141 ± 3
C=CC(N/C=C\F)C(C)=O>>CC(=O)/C=C\CC(F)C=N  -49 ± 3  173 ± 3
C=CC(C)N/C=C/OC(F)(F)F>>C/C=C/CC(C=N)OC(F)(F)F  -46 ± 4  135 ± 4
C=CNC(C=C)C=C>>C=C/C=C/CCC=N  -52 ± 2  136 ± 2
C=CC(N/C=C/CCl)C(C)C>>CC(C)/C=C\CC(C=N)CCl  -25 ± 3  188 ± 3
C=CCN/C=C/C(=O)OC>>C=CCC(C=N)C(=O)OC  0 ± 3  164 ± 3
C=CNC(C=C)C(C)(C)C>>CC(C)(C)/C=C/CCC=N  -36 ± 3  140 ± 3